Calculated reaction path (gas phase, electronic energies; ±0.8 kcal/mol)

CC(=O)N/C(=C\C1CO1)C1CC1 → CC(=O)/N=C(/C=C\CO)C1CC1

Start (Å)
C -2.011 2.251 -0.422
C -2.454 0.926 -0.983
C -1.535 0.976 0.206
C -0.133 0.520 0.041
C 0.879 1.378 -0.181
N 0.105 -0.864 0.052
C -0.710 -1.862 0.521
C -0.104 -3.242 0.392
O -1.801 -1.689 1.026
C 2.311 1.068 -0.387
C 3.125 0.330 0.586
O 2.714 -0.296 -0.636
H -2.729 2.833 0.134
H -1.320 2.829 -1.015
H -3.467 0.598 -0.817
H -2.017 0.627 -1.925
H -1.994 0.693 1.140
H 0.636 2.429 -0.213
H 1.028 -1.128 -0.261
H 0.296 -3.535 1.361
H -0.893 -3.941 0.129
H 0.693 -3.289 -0.346
H 2.841 1.773 -1.016
H 4.187 0.520 0.657
H 2.639 -0.053 1.475

Saddle point (Å), 22.2 kcal/mol above the start
C -2.034 2.296 -0.296
C -2.441 0.986 -0.907
C -1.518 1.017 0.288
C -0.120 0.567 0.117
C 0.897 1.439 -0.295
N 0.198 -0.735 0.218
C -0.656 -1.790 0.555
C -0.020 -3.137 0.338
O -1.770 -1.649 1.005
C 2.253 1.159 -0.297
C 2.915 0.033 0.391
O 2.583 -0.883 -0.611
H -2.765 2.832 0.289
H -1.370 2.925 -0.869
H -3.440 0.613 -0.743
H -2.000 0.730 -1.858
H -1.971 0.678 1.205
H 0.589 2.378 -0.728
H 1.200 -0.975 -0.187
H 0.432 -3.460 1.276
H -0.794 -3.850 0.069
H 0.760 -3.104 -0.419
H 2.883 1.801 -0.902
H 3.991 0.177 0.500
H 2.482 -0.194 1.374

Product (Å), -4.7 kcal/mol from the start
C -1.927 2.043 -0.800
C -2.127 0.653 -1.325
C -1.478 0.875 0.027
C -0.050 0.473 0.201
C 1.007 1.446 -0.104
N 0.256 -0.707 0.611
C -0.746 -1.629 0.975
C -0.804 -2.830 0.072
O -1.416 -1.500 1.972
C 2.323 1.320 0.139
C 3.032 0.127 0.726
O 2.953 -1.023 -0.090
H -2.793 2.582 -0.447
H -1.188 2.652 -1.294
H -3.121 0.235 -1.338
H -1.481 0.335 -2.131
H -2.096 0.628 0.878
H 0.669 2.383 -0.522
H 2.024 -1.290 -0.029
H 0.102 -3.419 0.207
H -1.672 -3.433 0.321
H -0.839 -2.518 -0.970
H 2.940 2.171 -0.118
H 4.090 0.354 0.833
H 2.626 -0.074 1.724

Bond lengths, start to saddle to product (Å; atoms in order): N6-H19 1.01, 1.11, 1.97; C10-O12 1.44, 2.09, 2.44; O12-H19 1.92, 1.45, 0.97